Lowest calculated barriers found (electronic energies, gas phase; reactants and products apart; closed-shell steps only)

product, reaction energy, barrier (kJ/mol)

Start: CCCN=C=N
C=CC.N#CN	61 ± 2	211 ± 2  (loss of propene)
C=C.C=NC=N	146 ± 2	277 ± 2  (loss of ethylene)
C=CC.N=C=N	75 ± 2	318 ± 2  (loss of propene)
CC/C=N/C=N	13 ± 2	319 ± 2  ([1,3] hydrogen shift)
NC1=NCCC1	-75 ± 2	320 ± 2
CCCNC#N	-16 ± 2	332 ± 2
CC/C=N\C#N.[H][H]	114 ± 2	332 ± 2  (loss of hydrogen)
CC/C=N\C=N	23 ± 2	339 ± 2  ([1,3] hydrogen shift)
C=NC#N.CC	86 ± 2	375 ± 2  (loss of ethane)

Start: N=C=NCO
C=O.N#CN	50 ± 1	142 ± 2  (loss of formaldehyde)
C=NC#N.O	47 ± 1	208 ± 1  (loss of water)
C=O.N=C=N	64 ± 1	236 ± 2  (loss of formaldehyde)
C=NC(=N)O	-24 ± 1	237 ± 1  ([1,3] shift of a group)

Start: N#CCCN=C=N
C=CC#N.N#CN	63 ± 2	210 ± 2
C=C=NC(=N)N=C	140 ± 2	224 ± 2  ([3,3] sigmatropic shift)
C=CC#N.N=C=N	78 ± 2	295 ± 2
N#CCCNC#N	-13 ± 2	327 ± 2
N#CC/C=N/C#N.[H][H]	136 ± 2	339 ± 2  (loss of hydrogen)
CC(C#N)N=C=N	10 ± 2	432 ± 2
N=C1N=CCC=N1	14 ± 2	433 ± 2

Start: COCN=C=N
C=NC#N.CO	66 ± 2	191 ± 2  (loss of methanol)
C=NC(=N)OC	-21 ± 2	224 ± 2  ([1,3] shift of a group)
C=NC=N.C=O	83 ± 2	229 ± 2  (loss of formaldehyde)
COCNC#N	-20 ± 2	253 ± 2  ([1,3] shift of a group)
CO/C=N/C#N.[H][H]	65 ± 2	306 ± 2  (loss of hydrogen)
NC1=NCOC1	-86 ± 2	319 ± 2
C=O.CN=C=N	53 ± 2	345 ± 2  (loss of formaldehyde)
C.N=C=NC=O	-26 ± 2	370 ± 9  (loss of methane)

Start: CC(C)(C)CN=C=N
C=C(C)C.C=NC=N	136 ± 2	280 ± 2
CC(C)(C)/C=N/C#N.[H][H]	113 ± 2	315 ± 2  (loss of hydrogen)
CC(C)(C)CNC#N	-13 ± 2	330 ± 3
CC(C)(C)C1N=C1N	79 ± 2	380 ± 3
C=NC#N.CC(C)C	96 ± 2	412 ± 2

Start: N=C=NC[N+](=O)[O-]
C=NC(=N)ON=O	10 ± 2	146 ± 2  ([2,3] sigmatropic shift)
C=NC#N.O=NO	56 ± 2	166 ± 2
N=C=NCON=O	-3 ± 2	245 ± 2  ([1,2] shift of a group)
N=C=N/C=[N+](\[O-])O	39 ± 2	268 ± 2  ([1,3] hydrogen shift)

Start: CC(C)CN=C=N
C=C(C)C.N#CN	53 ± 2	215 ± 2
C=CC.C=NC=N	141 ± 2	278 ± 2  (loss of propene)
CC(C)/C=N/C=N	13 ± 2	319 ± 2  ([1,3] hydrogen shift)
C=C(C)C.N=C=N	67 ± 2	320 ± 2
CC1CN=C(N)C1	-75 ± 2	320 ± 2
CC(C)CNC#N	-16 ± 2	331 ± 2
C=NC#N.CCC	93 ± 2	391 ± 2

Start: N=C=NCCc1ccccc1
C=NC(=N)C1C=CC=CC1=C	152 ± 3	223 ± 3  ([3,3] sigmatropic shift)
C=Cc1ccccc1.N=C=N	74 ± 3	324 ± 3
N=C1N=CC[C@H]2C=CC=C[C@H]12	68 ± 3	329 ± 3
N=C=NC1CC12C=CCC=C2	171 ± 3	380 ± 3

Start: C=CC=C.N=C=NCOc1ccccc1
C=CCCN(C#N)COc1ccccc1	-79 ± 4	151 ± 4  (addition)

Start: C=CC=C.N=C=NCCC(=O)O
C=CC(C)OC(=O)CCN=C=N	-57 ± 4	148 ± 4  (addition)
N=C=NCCC1(O)CC=CCO1	-26 ± 4	170 ± 4  ([4+2] cycloaddition)
N=C=NCCC(=O)C/C=C\CO	12 ± 4	266 ± 4

Start: C=CC=C.CS(=O)CN=C=N
C=CC(C)N(C#N)CS(C)=O	-87 ± 3	130 ± 3  (addition)
C=CC(COSC)C(=N)N=C	-47 ± 3	209 ± 3
C=CC(C)O[S+]([CH2-])CN=C=N	68 ± 3	273 ± 4  (addition)

Start: C=CC=C.N=C=NCC=O
N=C=NCC1CC=CCO1	-110 ± 3	104 ± 3  ([4+2] cycloaddition)
C=CCCC(=N)/N=C\C=O	-71 ± 3	150 ± 3  (addition)
O=CC/N=C1\CC=CCN1	-145 ± 3	152 ± 3  ([4+2] cycloaddition)
C/C=C/CN(C#N)CC=O	-87 ± 3	189 ± 3  (addition)
C=CC(CC=O)C(=N)N=C	-76 ± 3	206 ± 9